Computed reactions and their energies (electronic energies, gas phase; reactants and products apart; ±0.02 eV)

From CC(C#CN)N1CO1
- CC(C#CN)NC=O: ΔE = -2.89 eV
- C/C(C#CN)=N/CO: ΔE = -2.19 eV
- C=O.CC(=N)C#CN: ΔE = -1.41 eV
- C/N=C\C#CN.C=O: ΔE = -0.97 eV
- CC(C=C=N)N1CO1: ΔE = -0.54 eV

From CC1=C=CCOS1
- C=CC1=C(C)S1=O: ΔE = -0.53 eV
- C#CC(C)=S.C=O: ΔE = +0.03 eV

From CN(C)NC(=N)Br
- Br.CN(C)N=C=N: ΔE = +0.98 eV
- Br.CN(C)NC#N: ΔE = +0.70 eV
- CN(C)/N=C(/N)Br: ΔE = -0.05 eV
- C=NC.N=C(N)Br: ΔE = -0.25 eV

From C[C@]1(F)CC2=C1S[C@]2(C)S
- C/C(S)=C1/CC(C)(F)C1=S: ΔE = -1.62 eV
- C=C1/C(=C(\C)F)SC1(C)S: ΔE = -1.45 eV

From C/C=C(\F)N=O.CCB1NN1
- CC[B-]1(C/C=C(\F)N=O)N[NH2+]1: ΔE = -1.07 eV

From CNN(C)C(C)(O)F
- CNN(C)C(C)=O.F: ΔE = +0.06 eV
- CC(=O)F.CNNC: ΔE = +0.56 eV